Computed activation energies (gas phase, no zero-point energy; relative to the pair in contact; ±0.6 kcal/mol)

reaction, barrier (kcal/mol)
C#COC(F)(F)F.[Cl-] -> FC(F)(F)O/[C-]=C\Cl | 14.2
C#COC(F)(F)F.[Cl-] -> [CH-]=C(Cl)OC(F)(F)F | 16.9
C#COC(F)(F)F.[Cl-] -> FC(F)(F)O/[C-]=C/Cl | 28.7
C#COC(F)(F)F.[Cl-] -> C#C[O-].FC(F)(F)Cl | 66.9
C#CS(C)(=O)=O.[BH4-] -> B.C=C=S(C)(=O)[O-] | 6.1
C#CS(C)(=O)=O.[BH4-] -> CS(=O)(=O)C1[BH2-]C1 | 15.1
C#CC(N)=O.[N-]=[N+]=[N-] -> N/C([O-])=C1/C=NN=N1 | 22.8
C#CC(N)=O.[N-]=[N+]=[N-] -> C#CC1(N)N=N[N-]O1 | 47.3
C#CC(N)=O.[N-]=[N+]=[N-] -> C#C.N=C=O.[N-]=[N+]=[N-] | 52.0
C#CC(F)(F)F.C[S-] -> CS.[C-]#CC(F)(F)F | 7.2
C#CC#CC.C=[NH2+] -> CC1=C=C=C[NH2+]C1 | 22.9
C#CC#CC.C=[NH2+] -> C=[NH+]C(=C)C#CC | 25.6
C#CC#CC.C=[NH2+] -> CC=C=C=CC=[NH2+] | 46.5
C#CC#CC.C=[NH2+] -> C=C=C=C(C)C=[NH2+] | 50.5